Loss of ethane, calculated (electronic energies, gas phase; products apart; closed-shell steps only; from a machine-learned potential)

barrier, reaction energy in kcal/mol
C=C[C@](S)(CC)[Si@H](N)CN → C=CC(=S)[SiH](N)CN.CC: 72 ± 1, 16 ± 1
CCC(C)(CC)C1=NC1 → CC.CC/C(C)=C1C=N/1: 84 ± 2, 36 ± 1
C[BH2-][OH+]CC → CBO.CC: 62 ± 1, -40 ± 1
CCC(O)C(=O)NO → CC.O=CC(=O)NO: 90 ± 1, 19 ± 1
CCC(=N)C(=O)F → CC.N#CC(=O)F: 106 ± 1, 20 ± 1